Calculated reactions (gas phase, electronic energies; relative to separate molecules; ±0.6 kcal/mol)

# C[Si@H](N)[C@@H](S)[C@@H](C#CN)[SiH2]O
* C[SiH](N)C=S.NC=C=C[SiH2]O, Ea = 40.5 kcal/mol
* C[Si@H](N)[C@@H]1C=C([SiH2]O)[C@@H](N)S1, Ea = 45.6 kcal/mol
* C[Si@H](N)[C@@H](S)[C@@H](C=C=N)[SiH2]O, Ea = 78.4 kcal/mol

# C=C=NC1(Br)CCC1
* Br.C=C=NC1=CCC1, Ea = 38.9 kcal/mol
* BrC1=CCC1.CC#N, Ea = 42.2 kcal/mol
* Br.C#CN=C1CCC1, Ea = 45.9 kcal/mol

# C=CO[C@H](O)[C@@](C)(N)O
* CC(N)(O)C=O.CC=O, Ea = 36.6 kcal/mol
* C=CO.CC(N)(O)C=O, Ea = 50.2 kcal/mol
* C[C@@H]1O[C@H](O)[C@@](C)(N)O1, Ea = 57.6 kcal/mol
* C=COC(O)C(C)=N.O, Ea = 63.1 kcal/mol
* C=CO[C@H](O)[C@@]([CH2-])([NH3+])O, Ea = 77.7 kcal/mol

# ClC1=C2SCN2N1.N=C(CN)CBr
* NC[C@](N)(CBr)[C@]12SCN1N=C2Cl, Ea = 16.3 kcal/mol
* N/C=C(/CBr)N[C@]1(Cl)NN2CS[C@H]21, Ea = 22.2 kcal/mol